Loss of acetaldehyde, calculated reaction energy (gas phase, electronic energies; products apart; closed-shell steps only; from a machine-learned potential)

(reaction energy; kcal/mol)
- C=N[C@@](S)(OCC)[C@@]1(N)CO1 → C/N=C(\S)C1(N)CO1.CC=O: -0.4 ± 0.8
- C=N[C@@](S)(OCC)[C@@]1(N)CO1 → C/N=C(/S)C1(N)CO1.CC=O: 4.4 ± 0.8
- C/C(O)=N/C(C)O → CC(=N)O.CC=O: 12.9 ± 0.5
- CC(=O)C(O)/C=C\C=O → CC=O.O=C=C/C=C\O: 25.2 ± 0.4
- C=CC(=O)COCC → C=CC(=C)O.CC=O: 10.0 ± 0.3
- CC(=O)OC(O)/C=C/C(=O)B(O)O → CC=O.O=C(O)/C=C/C(=O)B(O)O: 13.8 ± 0.9
- FCN1CCOC1 → C=NCF.CC=O: 14.6 ± 0.5
- CC(=O)N1CCC(C)C1 → CC1C=NCC1.CC=O: 35.0 ± 0.6
- C[C@H](O)[C@@H](C)S[SiH3] → CC=O.CCS[SiH3]: 16.1 ± 0.5
- CC(=O)C(O)/C=C/C(=O)C1CC1 → CC=O.O=C/C=C/C(=O)C1CC1: 20.9 ± 0.5
- CC(=O)C(O)/C=C/C(=O)CC#N → CC=O.N#CCC(=O)/C=C/C=O: 22.0 ± 0.8
- CC(O)CN(C)C=O → CC=O.CN(C)C=O: 16.7 ± 0.6